Loss of hydrogen sulfide, calculated reaction energy (gas phase, no zero-point energy; products apart; closed-shell steps only; ±0.6 kcal/mol)

reaction energy in kcal/mol
- NCC(O)(S)C(=S)C=C=O → NCC(=O)C(=S)C=C=O.S: 10.6
- SCNN1CSC(Cl)C1 → C=NN1CSC(Cl)C1.S: 14.4
- C=C(S)/C(Cl)=C\O → C=C=C(Cl)C=O.S: 27.8
- C[C@@H](CN)[C@@](O)(S)CF → CC(CN)C(=O)CF.S: 8.4
- CC(=C=O)C1(S)O[SiH2]1 → CC(=C=O)C1=[SiH]O1.S: 29.3
- N#C[C@@]1(ON)CCC[C@]1(O)S → N#CC1(ON)CCCC1=O.S: 14.1
- C=C(CCCC)OC(C)S → C=COC(=C)CCCC.S: 22.6
- C=C[C@@](C)(CN)[C@@H](P)S → C=CC(C)(C=P)CN.S: 18.8
- CC(O)P(C)C(C)(C)S → C=C(C)P(C)C(C)O.S: 22.3
- C[SiH2][C@@H](CS)[C@H](C)O → C=C([SiH2]C)C(C)O.S: 18.9
- O=C(O)CCPS → O=C(O)CC=P.S: 36.4
- C[C@@]1(P)CC[C@H]1S → CC1(P)C=CC1.S: 26.2